[2+2] cycloaddition, calculated reaction energy (electronic energies, gas phase; relative to separate molecules; from a machine-learned potential, ±0.8 kcal/mol)

reaction energy in kcal/mol
- C=CC(F)C=S.ClC1=C=NCN1 → C=C[C@H](F)[C@@H]1S[C@@]2(Cl)NCN=C12: -70.5
- CC(Br)C1=CS1.OC1NC=C1Cl → CC(Br)C12[CH-][S+]1C1NC(O)C12Cl: -16.3
- CC(Br)C1=CS1.OC1NC=C1Cl → CC(Br)[C-]1C2[S+]1C1NC(O)C12Cl: -20.7
- C/C(F)=C(/C)S.O=C=C(S)NO → C[C@]1(F)[C@](C)(S)C(=O)[C@@]1(S)NO: -29.1